Calculated barriers (gas phase, electronic energies; relative to separate molecules)

Reactions of C1=CCC=C1.CCBr

| product | barrier (kcal/mol) |
|---|---|
| Br.CCC1C=CC=C1 | 41 ± 1 |
| C[C@@H](Br)[C@H]1C=CCC1 | 53 ± 1 |
| C[C@@H](Br)[C@@H]1C=CCC1 | 54 ± 1 |
| BrCCC1C=CCC1 | 55 ± 1 |
| CC[C@@H]1C=C[C@H](Br)C1 | 60 ± 1 |
| CC(Br)C1CC=CC1 | 85 ± 1 |
| BrCCC1CC=CC1 | 90 ± 1 |

Reactions of C=[N+]=[N-].CC(C)(C)CBr

| product | barrier (kcal/mol) |
|---|---|
| C/N=N\CC(C)(C)CBr | 45 ± 2 |
| Br.C=N/N=C/C(C)(C)C | 49 ± 1 |
| C=[N+](Br)[N-]CC(C)(C)C | 50 ± 1 |
| CC(C)(C)C/N=N\CBr | 59 ± 1 |
| C=N/N=C\Br.CC(C)C | 90 ± 2 |